Calculated relative energies of isomers, kJ/mol (electronic energies, gas phase; best shapes found; machine-learned potential)

| isomer | energy |
|---|---|
| C[SiH2]SCCCl | 0 |
| [SiH3]CSCCCl | 111 ± 2 |
| CSCC([SiH3])Cl | 119 ± 2 |

| isomer | energy |
|---|---|
| OB(O)CC=C=S | 0 |
| OB(O)C=C=CS | 26 ± 2 |
| OB(O)CC1=CS1 | 97 ± 2 |
| OB(O)C1C=C1S | 112 ± 2 |

| isomer | energy |
|---|---|
| CC1(C=O)OB1N | 0 |
| CC(=C=O)OBN | 13 ± 2 |
| CC12O[B-]1(N)C2=[OH+] | 27 ± 2 |
| C/C(=C\O)OB=N | 72 ± 2 |

| isomer | energy |
|---|---|
| C#C/C=C\C=C\C(C)=O | 0 |
| C#C/C=C\C=C/C(C)=O | 8 ± 2 |
| C#CC[C@]12CC(=O)[C@H]1C2 | 75 ± 2 |
| C#CC=C=C/C=C(\C)O | 112 ± 2 |
| C#CCC1=CC1C(C)=O | 154 ± 2 |
| C#CCC1=CC1C(=C)O | 214 ± 2 |

| isomer | energy |
|---|---|
| CC(=O)CSCF | 0 |
| C/C(O)=C/SCF | 24 ± 2 |
| C/C(O)=C\SCF | 40 ± 2 |
| C=C(O)CSCF | 50 ± 2 |

| isomer | energy |
|---|---|
| C=C1CSC[SiH2]1 | 0 |
| [SiH3]C1=CCSC1 | 9 ± 2 |
| C#CCS[SiH2]C | 52 ± 2 |
| C=C=CSC[SiH3] | 145 ± 2 |
| C#CCSC[SiH3] | 158 ± 2 |

| isomer | energy |
|---|---|
| O[Si@@]1(Cl)C[C@H](Cl)CS1 | 0 |
| O[Si@]1(Cl)CSC[C@H]1Cl | 84 ± 2 |
| ClCCS[Si]1(Cl)CO1 | 231 ± 2 |
| OC[Si@]1(Cl)SC[C@H]1Cl | 242 ± 2 |
| C=C[Si](Cl)(CO)SCl | 282 ± 2 |
| O/C=[Si](/Cl)C(Cl)CS | 471 ± 2 |

| isomer | energy |
|---|---|
| N#Cc1ccc(/C=C/C=S)cc1 | 0 |
| N#Cc1ccc(/C=C\C=S)cc1 | 14 ± 4 |
| C=C(C=S)c1ccc(C#N)cc1 | 16 ± 4 |
| N#Cc1ccc(C2=CC2S)cc1 | 144 ± 4 |

| isomer | energy |
|---|---|
| NC(=O)CSCO | 0 |
| N=C(O)CSCO | 60 ± 2 |
| N/C(O)=C\SCO | 83 ± 2 |

| isomer | energy |
|---|---|
| C=C(SC)C(=O)NCC | 0 |
| C=C(SC)/C(O)=N\CC | 69 ± 3 |
| C=C([S-])/C(=[NH+]/CC)OC | 148 ± 3 |
| CC/N=C([O-])/C(C)=[S+]\C | 174 ± 3 |